Calculated reactions, lowest barriers found (gas phase, electronic energies; reactants and products apart; machine-learned potential)

reaction, barrier, reaction energy (kJ/mol)
N#CC(=S)SN.SC#CCOCl >> N=C(C(=S)SN)C(=C=S)COCl  69 ± 4  -131 ± 4
N#CC(=S)SN.SC#CCOCl >> N#CC(SN)SC(=C=S)COCl  73 ± 4  -119 ± 4
N#CC(=S)SN.SC#CCOCl >> N#CC(SN)SC(S)=C=COCl  115 ± 4  -57 ± 4
N#CC(=S)SN.SC#CCOCl >> NSC(=S)/C=N/C(=C=S)COCl  125 ± 4  -103 ± 4
N#CC(=S)SN.SC#CCOCl >> NSC1=C=NC(COCl)=C(S)S1  127 ± 4  -22 ± 4
N#CC(=S)SN.SC#CCOCl >> N#CC(S)(SN)SC#CCOCl  131 ± 4  -48 ± 4
N#CC(=S)SN.SC#CCOCl >> N#CC1([S+](N)Cl)OC/C(=[C-]/S)S1  161 ± 9  -42 ± 9
CNC(Br)CCl.O=C=C=CNO >> CN(C(=O)/C=C\NO)C(Br)CCl  136 ± 4  -192 ± 4
CNC(Br)CCl.O=C=C=CNO >> CN([C@@H](Br)CCl)[C@H](C#CO)NO  259 ± 4  46 ± 4
C=C=C(N)NPS >> C=C/C(N)=[NH+]\P[S-]  39 ± 2  -61 ± 2
C=C=C(N)NPS >> C=C[C-](N)/[NH+]=P\S  72 ± 2  -30 ± 2
C=C=C(N)NPS >> CC#CN.N=PS  163 ± 2  76 ± 2
C=C=C(N)NPS >> CC1=C(N)NPS1  216 ± 2  -145 ± 2
CCC(S)(N=O)OC >> CCC([S-])([NH+]=O)OC  95 ± 2  45 ± 2
CCC(S)(N=O)OC >> CCC(=S)N=O.CO  157 ± 2  76 ± 9
CCC(S)(N=O)OC >> CCC1(OC)SN1O  165 ± 9  3 ± 2
CCC(S)(N=O)OC >> C=O.CC/C(S)=N\O  186 ± 2  -24 ± 2